COC(=O)OCC(F)F with 6 partners: lowest calculated barriers found (electronic energies, gas phase; reactants and products apart; closed-shell steps only; machine-learned potential, ±0.9 kcal/mol)

- hydroxylamine → COC(=O)NO.OCC(F)F (barrier 41 kcal/mol, reaction energy 0 kcal/mol)
- hydrogen bromide → COC(O)(Br)OCC(F)F (barrier 18 kcal/mol, reaction energy 10 kcal/mol)
- nitrone → COC1(OCC(F)F)OCN(C)O1 (barrier 26 kcal/mol, reaction energy 0 kcal/mol)
- methylborane → CBOC(OC)OCC(F)F (barrier 6 kcal/mol, reaction energy -33 kcal/mol)
- methylenetrimethylphosphorane → COC(=O)OC(C(F)F)P(C)(C)(C)C (barrier 23 kcal/mol, reaction energy 1 kcal/mol)
- aniline → COC(O)(Nc1ccccc1)OCC(F)F (barrier 51 kcal/mol, reaction energy 9 kcal/mol)